Isomers by computed energy, kcal/mol (electronic energies, gas phase; best shapes found; ±0.6 kcal/mol)

| isomer | energy |
|---|---|
| CC/C(=C\N(C)C)[PH2]=S | 0 |
| CC/C(P)=C(/S)N(C)C | 20 |
| CC/C(P)=C(/[S-])[NH+](C)C | 31 |

| isomer | energy |
|---|---|
| C[C@@H]1SCC[C@@H]1O | 0 |
| CCSC(C)C=O | 8 |
| CCSCCC=O | 11 |
| CCSC/C=C/O | 19 |
| CCS[C@@H]1C[C@H]1O | 28 |

| isomer | energy |
|---|---|
| C=C1O[C@@H](CN)N[C@H]1CC | 0 |
| CCC(N/C=C\N)C(C)=O | 1 |
| C=C(O)C(CC)/N=C/CN | 10 |

| isomer | energy |
|---|---|
| CSC(C)(F)C(=S)CN | 0 |
| CS/C(C)=C(/CN)SF | 12 |
| CS[C@@H](C)[C@]1(SF)CN1 | 24 |

| isomer | energy |
|---|---|
| C=C(C)C(C)P(O)OC | 0 |
| COP(O)[C@@]1(C)C[C@@H]1C | 5 |
| CO/[P+]([O-])=C(/C)C(C)C | 6 |

| isomer | energy |
|---|---|
| CC(O)/C(C=O)=C\N | 0 |
| C=CC(O)(C=O)CN | 15 |
| CC1OC=C(CN)O1 | 17 |
| C[C@@H]1O[C@@]1(C=O)CN | 24 |
| C=CO/C(=C\O)CN | 32 |